Easiest reactions found, calculated (gas phase, no zero-point energy; reactants and products apart; closed-shell steps only; from a machine-learned potential)

reaction, barrier, reaction energy (kcal/mol)
C=C(C)PCBr.O=C=CC1NN1>>C/C(CC(=O)CC1NN1)=P\CBr,28 ± 2,-30 ± 1
C=C(C)PCBr.O=C=CC1NN1>>C/C(CC(C=O)C1NN1)=P/CBr,39 ± 2,-24 ± 1
CC(O)C(=O)S.FCNC[SiH3]>>C[C@H](O)[C@H](S)O[SiH2]CNCF,34 ± 1,-37 ± 1
CC(O)C(=O)S.FCNC[SiH3]>>CC(O[SiH3])C(=O)S.CNCF,47 ± 1,-24 ± 1
CO/N=c1\[nH]c(C)ccc1N>>C.Cc1ccc(N)c(N=O)n1,67 ± 2,14 ± 1
CO/N=c1\[nH]c(C)ccc1N>>CO/N=C1\N=C(C)C=CC1N,75 ± 1,24 ± 1
CO/N=c1\[nH]c(C)ccc1N>>CO/N=C1\N[C@H]2C[C@H]2C=C1N,81 ± 2,27 ± 1